Lowest calculated barriers found (electronic energies, gas phase; products apart)

From CCOC(Cl)(C=N)N=O
  CC=O.N=C/C(Cl)=N/O   barrier 1.94 ± 0.09 eV, ΔE -0.61 ± 0.03 eV
  CC=O.N=C/C(Cl)=N\O   barrier 1.95 ± 0.03 eV, ΔE -0.42 ± 0.03 eV
  CCOc1cnon1.Cl   barrier 2.25 ± 0.09 eV, ΔE -0.54 ± 0.03 eV
  CCN=O.N=CC(=O)Cl   barrier 2.34 ± 0.03 eV, ΔE -0.14 ± 0.03 eV
  CC=O.N/C=C(/Cl)N=O   barrier 2.39 ± 0.03 eV, ΔE -0.15 ± 0.03 eV
  CCOC(=C=N)N=O.Cl   barrier 2.52 ± 0.09 eV, ΔE +0.96 ± 0.03 eV
  C=C.N=CC(O)(Cl)N=O   barrier 2.66 ± 0.03 eV, ΔE +0.64 ± 0.03 eV
  C#N.CCOC#[N+][O-].Cl   barrier 3.09 ± 0.03 eV, ΔE +1.42 ± 0.03 eV
  N[C@H]1CCO[C@@]1(Cl)N=O   barrier 3.95 ± 0.03 eV, ΔE -0.68 ± 0.03 eV